Calculated reactions, lowest barriers found (gas phase, no zero-point energy; products apart; closed-shell steps only; from a machine-learned potential)

CC1(C)CCC(C)(CN)OC1
1. C=N.CC1CCC(C)(C)CO1; activation energy 4.73 ± 0.03 eV, ΔE = 1.23 ± 0.03 eV


C[C@H]1N[C@@]2(N)CC[C@@H](O1)S2
1. C[C@H]1N=C(N)CC[C@H](S)O1; activation energy 1.19 ± 0.03 eV, ΔE = 0.08 ± 0.03 eV
2. C[C@H](O)N[C@@]1(N)CC=CS1; activation energy 2.71 ± 0.03 eV, ΔE = 0.16 ± 0.03 eV
3. C[C@@H](N)O[C@@H]1CC=C(N)S1; activation energy 2.82 ± 0.03 eV, ΔE = 0.35 ± 0.03 eV
4. C[C@H]1[NH2+]C(=N)CC[C@H]([S-])O1; activation energy 2.92 ± 0.03 eV, ΔE = 1.75 ± 0.03 eV
5. CC1N[S+]2[C-](N)CCC2O1; activation energy 3.38 ± 0.09 eV, ΔE = 2.16 ± 0.03 eV


CN1C=C2CC(NC2=O)O1
1. C=C(/C=N/C)C(=O)NC=O; activation energy 0.21 ± 0.03 eV, ΔE = -2.78 ± 0.03 eV
2. CN1C=C2CC(N=C2O)O1; activation energy 2.44 ± 0.03 eV, ΔE = 0.77 ± 0.03 eV
3. CN(O)/C=C1\CC=NC1=O; activation energy 2.70 ± 0.03 eV, ΔE = -1.04 ± 0.03 eV


C/C=C(\O)SC(C)OC(C)=O
1. C=CS/C(O)=C/C.CC(=O)O; activation energy 1.62 ± 0.03 eV, ΔE = 0.64 ± 0.03 eV
2. C/C=C(\OC(C)=O)SC(C)O; activation energy 1.93 ± 0.03 eV, ΔE = -0.04 ± 0.03 eV
3. CCC(=O)SC(C)OC(C)=O; activation energy 2.40 ± 0.03 eV, ΔE = -0.83 ± 0.03 eV
4. C=C1O[C@H](C)S[C@@H](O)[C@H](C)O1; activation energy 2.97 ± 0.03 eV, ΔE = 0.79 ± 0.03 eV
5. C[C@H]1O[C@H](C)C(=O)S[C@H](C)O1; activation energy 3.10 ± 0.04 eV, ΔE = 0.06 ± 0.03 eV


CCCC[C@H](C)[C@@H](F)S
1. CCCCC(C)C=S.F; activation energy 2.02 ± 0.03 eV, ΔE = 0.51 ± 0.03 eV
2. CCCCCC.FC=S; activation energy 3.50 ± 0.03 eV, ΔE = 0.91 ± 0.03 eV


CC(C)C(N)(C#N)CO
1. C=O.CC(C)C(N)=C=N; activation energy 2.40 ± 0.03 eV, ΔE = 2.17 ± 0.03 eV
2. CC(C)C1(N)COC1=N; activation energy 3.52 ± 0.03 eV, ΔE = 0.53 ± 0.03 eV
3. CC(C)=C(C#N)CO.N; activation energy 3.64 ± 0.03 eV, ΔE = 0.58 ± 0.03 eV
4. C=O.CC(C)C(N)C#N; activation energy 4.02 ± 0.03 eV, ΔE = 0.94 ± 0.03 eV


N#CC1=C(F)C1
1. N#CC#CCF; activation energy 2.54 ± 0.09 eV, ΔE = -0.94 ± 0.02 eV
2. C=C=C(F)C#N; activation energy 2.72 ± 0.09 eV, ΔE = -0.78 ± 0.02 eV
3. N#CC1=CC1F; activation energy 3.86 ± 0.03 eV, ΔE = -0.42 ± 0.02 eV
4. N=C=C1C=C1F; activation energy 4.34 ± 0.02 eV, ΔE = 1.63 ± 0.02 eV


CC[C@H](C=O)[C@@H](N)Cl
1. CC/C(C=O)=C/N.Cl; activation energy 1.42 ± 0.02 eV, ΔE = 0.34 ± 0.02 eV
2. CC/C=C/O.N=CCl; activation energy 2.17 ± 0.03 eV, ΔE = 1.29 ± 0.02 eV
3. C=C.NC(Cl)/C=C/O; activation energy 2.67 ± 0.02 eV, ΔE = 1.56 ± 0.02 eV
4. CC/C(=C\O)C(N)Cl; activation energy 3.22 ± 0.02 eV, ΔE = 0.31 ± 0.02 eV
5. CCCC(N)Cl.[C-]#[O+]; activation energy 3.44 ± 0.02 eV, ΔE = -0.03 ± 0.02 eV